Addition: 6 computed examples (electronic energies, gas phase; relative to separate molecules; closed-shell steps only; from a machine-learned potential, ±0.8 kcal/mol)

reaction energy in kcal/mol
NOC(=O)CO.O=C=C1COC1 → NO/C(=C/O)OC(=O)C1COC1: -12.8
C=C(O)C(N)Cl.NC1=CCC1F → C[C@](O)([C@H](N)Cl)[C@@H]1C[C@H](F)C1=N: -28.6
CC(=S)/N=C/Cl.C[C@H]1C(=O)[C@@H]1F → C/C(S)=N/[C@H](Cl)[C@]1(F)C(=O)[C@@H]1C: -21.8
C/C=C\Cl.N=C=CPN → CC(CCl)NC#CPN: -10.2
C=CC[SiH3].NC1(NO)CC1 → CC(C[SiH3])N(O)C1(N)CC1: -21.3
C=C=C(F)CC.C=C=CS → C#CC(F)(CC)C/C=C\S: -39.1